Calculated barriers for different R in [R]NC(C)=O with hydrogen cyanide (addition) (gas phase, electronic energies; relative to separate molecules; closed-shell steps only; lowest routes found; ±0.7 kcal/mol)

R = carboxymethyl: C#N.CC(=O)NCC(=O)O → C=C(NCC(=O)O)OC=N

barrier relative to R = H, reaction energy (kcal/mol)
R = trifluoromethyl, -1, 13
R = H, 0, 16
R = cyclobutyl, 1, 17
R = 4-(trifluoromethyl)phenyl, 1, 16
R = fluoro, 2, 12
R = isopropenyl, 2, 17
R = amino, 3, 19
R = carboxymethyl, 5, 20
(R = H: 44 kcal/mol)